Calculated reactions and barriers (gas phase, electronic energies; relative to separate molecules; machine-learned potential, ±3 kJ/mol)

COCC[C:1](O)=[O:2].C[BH:3]C>>COCC[CH:1](O)[O:2][B:3](C)C
broken B3-H4; formed C1-H4, O2-B3
Ea = 24 kJ/mol; reaction energy -154 kJ/mol

CB[CH3:3].COCC[C:1](O)=[O:2]>>CB[CH2:3][C:1](O)(CCOC)[OH:2]
broken C3-H4; formed C1-C3, O2-H4
Ea = 289 kJ/mol; reaction energy +13 kJ/mol